Calculated reactions, lowest barriers found (gas phase, no zero-point energy; products apart; ±0.03 eV)

**C/N=N/C1(NCO)CC1**

| product | barrier (eV) | reaction energy (eV) | kind |
|---|---|---|---|
| C/N=N/C1(N)CC1.C=O | 1.87 | 0.75 | loss of formaldehyde |
| C=NC1(/N=N/C)CC1.O | 2.74 | 0.63 | loss of water |
| C=NNC1(NCO)CC1 | 3.03 | 0.21 | [1,3] hydrogen shift |
| C=N/N=C(/CC)NCO | 3.13 | -1.01 |  |